Hydrogen transfer between molecules: 5 computed examples (gas phase, no zero-point energy; relative to separate molecules; products in contact; machine-learned potential)

(barrier, reaction energy; kcal/mol)
- CC(C)/C=N/N.N/N=C(/O)S → CC(C)/C=[NH+]/N.N/N=C(/O)[S-]: 0.6 ± 0.8, -0.1 ± 0.8
- SCC1CO1.[CH2-][S+](C)C → C[S+](C)C.[S-]CC1CO1: 0.7 ± 0.6, -14.2 ± 0.7
- C=C=CC#CS.C=C=[BH-]C#[O+] → C=C=CC#C[S-].C=CBC#[O+]: 18.0 ± 0.8, +0.5 ± 2.1
- C/C=C(/O)N=S.CON(S)PC → CCC(O)=[N+]=S.CON([S-])PC: 21.1 ± 2.2, -18.4 ± 2.2
- CC1CN=NS1.CSN=C(C)C → C=C(C)/N=[S+]/C.CC1CN[N-]S1: 43.3 ± 0.9, +42.5 ± 2.2